Reactions found by calculation (gas phase, no zero-point energy; reactants and products apart)

C[Si](C)(Cl)C[Si:1](C)(C)[CH3:2].[FH:3]>>C[Si](C)(Cl)C[Si:1](C)(C)[F:3].[CH4:2]
broken Si1–C2, F3–H4; formed Si1–F3, C2–H4
reaction energy -38.3 ± 0.7 kcal/mol   Ea = 39.0 ± 0.7 kcal/mol

C[Si](C)(C)[CH2:1][Si:2](C)(C)Cl.[FH:3]>>C[Si:2](C)(Cl)[F:3].C[Si](C)(C)[CH3:1]
broken C1–Si2, F3–H4; formed C1–H4, Si2–F3
reaction energy -32.8 ± 0.7 kcal/mol   Ea = 44.6 ± 0.7 kcal/mol


C[Si:2](C)(Cl)[CH2:1]Oc1ccccc1.[FH:3]>>C[Si:2](C)(Cl)[F:3].c1ccc(O[CH3:1])cc1
broken C1–Si2, F3–H4; formed C1–H4, Si2–F3
reaction energy -38.6 ± 0.9 kcal/mol   Ea = 44.9 ± 0.9 kcal/mol

C[Si](C)(Cl)COc1ccc[cH:1][cH:2]1.[FH:3]>>C[Si](C)(Cl)COC1=CC=C[CH:1]([F:3])[CH2:2]1
broken F3–H4; formed C1–F3, C2–H4
reaction energy 17.2 ± 0.9 kcal/mol   Ea = 57.7 ± 0.9 kcal/mol

C[Si](C)(Cl)COc1cc[cH:2][cH:1]c1.[FH:3]>>C[Si](C)(Cl)COC1=C[CH:1]([F:3])[CH2:2]C=C1
broken F3–H4; formed C1–F3, C2–H4
reaction energy 17.6 ± 0.9 kcal/mol   Ea = 58.1 ± 1.0 kcal/mol

C[Si](C)(Cl)COc1ccc[cH:1][cH:2]1.[FH:3]>>C[Si](C)(Cl)COC1=CC=C[CH2:1][CH:2]1[F:3]
broken F3–H4; formed C1–H4, C2–F3
reaction energy 18.8 ± 0.9 kcal/mol   Ea = 62.7 ± 0.9 kcal/mol

C[Si](C)(Cl)CO[c:1]1cccc[cH:2]1.[FH:3]>>C[Si](C)(Cl)CO[C@H:1]1C=CC=C[C@@H:2]1[F:3]
broken F3–H4; formed C1–H4, C2–F3
reaction energy 25.0 ± 0.9 kcal/mol   Ea = 70.6 ± 0.9 kcal/mol

C[Si](C)(Cl)CO[c:1]1cc[cH:2]cc1.[FH:3]>>C[Si](C)(Cl)CO[C@H:1]1C=C[C@H:2]([F:3])C=C1
broken F3–H4; formed C1–H4, C2–F3
reaction energy 25.2 ± 0.9 kcal/mol   Ea = 76.3 ± 1.0 kcal/mol


C[Si:1](C)(CO)[Cl:2].[FH:3]>>C[Si:1](C)(CO)[F:3].[ClH:2]
broken Si1–Cl2, F3–H4; formed Si1–F3, Cl2–H4
reaction energy -7.8 ± 0.5 kcal/mol   Ea = 26.6 ± 0.5 kcal/mol

C[Si:1](Cl)(CO)[CH3:2].[FH:3]>>C[Si:1](Cl)(CO)[F:3].[CH4:2]
broken Si1–C2, F3–H4; formed Si1–F3, C2–H4
reaction energy -35.1 ± 0.5 kcal/mol   Ea = 34.3 ± 0.5 kcal/mol

C[Si:2](C)(Cl)[CH2:1]O.[FH:3]>>C[Si:2](C)(Cl)[F:3].O[CH3:1]
broken C1–Si2, F3–H4; formed C1–H4, Si2–F3
reaction energy -38.1 ± 0.5 kcal/mol   Ea = 35.4 ± 0.5 kcal/mol


C[Si:1](C)(C)[Cl:2].O[OH:3]>>C[Si:1](C)(C)[O:3]O.[ClH:2]
broken Si1–Cl2, O3–H4; formed Si1–O3, Cl2–H4
reaction energy 3.9 ± 0.5 kcal/mol   Ea = 26.4 ± 0.5 kcal/mol


C[Si:1](C)(CC#N)[Cl:2].O[OH:3]>>C[Si:1](C)(CC#N)[O:3]O.[ClH:2]
broken Si1–Cl2, O3–H4; formed Si1–O3, Cl2–H4
reaction energy 3.0 ± 0.6 kcal/mol   Ea = 25.7 ± 0.6 kcal/mol


C[Si](C)(Cl)CC[C:1](C)=[O:2].[SH2:3]>>C[Si](C)(Cl)CC[C:1](C)([OH:2])[SH:3]
broken S3–H4; formed C1–S3, O2–H4
reaction energy -7.6 ± 0.7 kcal/mol   Ea = 38.5 ± 0.7 kcal/mol

C[Si](C)(Cl)C[CH2:1][C:2](C)=O.[SH2:3]>>C[C:2](=O)[SH:3].C[Si](C)(Cl)C[CH3:1]
broken C1–C2, S3–H4; formed C1–H4, C2–S3
reaction energy -1.2 ± 0.7 kcal/mol   Ea = 65.5 ± 0.7 kcal/mol